Lowest calculated barriers found (gas phase, no zero-point energy; reactants and products apart; closed-shell steps only; machine-learned potential)

C[C@@]1(O)CC[C@H](N)CO1

| product | barrier (kcal/mol) | reaction energy (kcal/mol) |
|---|---|---|
| CC(=O)CCC(N)CO | 47.5 ± 0.6 | +7.9 ± 0.6 |
| CCC(N)COC(C)=O | 85.3 ± 0.6 | -2.7 ± 0.6 |
| CCC(C)(O)OCC=N | 104.6 ± 0.6 | +17.1 ± 0.6 |

---

C=C/C(N)=C/C.F/C=C1/C=CS1

| product | barrier (kcal/mol) | reaction energy (kcal/mol) |
|---|---|---|
| C[C@@H]1C(N)=CC[C@@H]2/C(=C/F)S[C@H]12 | 17.7 ± 0.8 | -48.5 ± 0.8 |
| C[C@@H]1C(N)=CC[C@H](F)[C@@]12C=CS2 | 22.6 ± 0.9 | -49.1 ± 0.9 |
| CC/C(N)=C/C/C(F)=C1\C=CS1 | 60.0 ± 0.9 | -26.4 ± 0.8 |

---

CC[C@@](F)(Cl)O[C@H](C)C=O

| product | barrier (kcal/mol) | reaction energy (kcal/mol) |
|---|---|---|
| C/C=C(\F)OC(C)C=O.Cl | 40.8 ± 0.7 | +26.0 ± 0.7 |
| C/C=C(/Cl)OC(C)C=O.F | 58.7 ± 0.7 | +22.9 ± 0.7 |
| C=CC=O.CCC(O)(F)Cl | 65.9 ± 0.7 | +13.6 ± 0.7 |
| CCC(F)(Cl)O/C(C)=C/O | 72.9 ± 0.7 | +9.5 ± 0.7 |
| C/C=C(\F)Cl.CC(O)C=O | 83.6 ± 0.7 | +26.5 ± 0.7 |

---

C=C(CC)/C(C)=C(/C)O

| product | barrier (kcal/mol) | reaction energy (kcal/mol) |
|---|---|---|
| CC[C@@H]1C[C@@]1(C)C(C)=O | 68.4 ± 2.1 | -4.6 ± 0.4 |
| C#C/C(C)=C(/C)O.CC | 119.0 ± 0.4 | +31.6 ± 0.4 |

---

C#CCCNO.C/C(O)=C\N=O

| product | barrier (kcal/mol) | reaction energy (kcal/mol) |
|---|---|---|
| C=C(CCNO)C(N=O)C(C)=O | 26.8 ± 0.8 | -36.6 ± 0.8 |
| CC(=O)C(/C=C/CCNO)N=O | 36.2 ± 0.9 | -36.0 ± 0.8 |
| CC(O)(C=C=CCNO)CN=O | 38.2 ± 2.2 | -13.4 ± 0.8 |
| C=C(O)C(N=O)C(=C)CCNO | 38.3 ± 0.8 | -25.2 ± 0.8 |

---

C[C@@H]1C(=O)CO[C@@]1(C)N

| product | barrier (kcal/mol) | reaction energy (kcal/mol) |
|---|---|---|
| CC(=N)C(C)C(=O)CO | 49.6 ± 0.6 | +8.0 ± 0.6 |
| C.CC1C(=N)OCC1=O | 89.8 ± 2.1 | +12.2 ± 0.6 |

---

C=C[C@@](C)(C[C@@H](C)O)NC

| product | barrier (kcal/mol) | reaction energy (kcal/mol) |
|---|---|---|
| C=CC(C)(C)NC.CC=O | 92.0 ± 0.7 | +15.8 ± 0.7 |
| C.C=CC(C)(CC=O)NC | 94.5 ± 0.7 | +15.7 ± 0.7 |

---

CC/C(=C\OC)C(=N)Cl

| product | barrier (kcal/mol) | reaction energy (kcal/mol) |
|---|---|---|
| CC/C(C#N)=C\OC.Cl | 35.3 ± 0.6 | +5.1 ± 0.6 |

---

CCC(C)(C)C(C)(C)F

| product | barrier (kcal/mol) | reaction energy (kcal/mol) |
|---|---|---|
| C=C(C)C(C)(C)CC.F | 57.4 ± 0.6 | +16.0 ± 0.6 |
| C=C(C)C(C)(C)F.CC | 89.5 ± 2.1 | +20.8 ± 0.6 |

---

C[SiH](C)/C(O)=C(/O)Cl

| product | barrier (kcal/mol) | reaction energy (kcal/mol) |
|---|---|---|
| C[SiH](C)C(O)=C=O.Cl | 53.9 ± 0.6 | +16.1 ± 0.6 |
| C[Si]1(C)O/C1=C(\O)Cl.[H][H] | 66.7 ± 0.6 | +26.5 ± 0.6 |

---

C=C1CC(CC)SC1=C=O

| product | barrier (kcal/mol) | reaction energy (kcal/mol) |
|---|---|---|
| CCC1CC2=C(S1)C(=O)C2 | 34.1 ± 0.7 | +4.7 ± 0.7 |
| C=C(C/C=C/C)C(=S)C=O | 59.9 ± 0.7 | +15.0 ± 0.7 |
| CC1=C2SC(CCC2=O)C1 | 71.5 ± 0.7 | +7.4 ± 0.7 |
| C=C1C[C@@H]2CCC(=O)[C@@H]1S2 | 102.8 ± 0.7 | +65.5 ± 0.7 |

---

CCC1COC(C)=C1C

| product | barrier (kcal/mol) | reaction energy (kcal/mol) |
|---|---|---|
| C=C.CC1=CCOC1C | 66.2 ± 0.4 | +31.1 ± 0.4 |
| C=C(CC)C(C)C(C)=O | 69.5 ± 0.4 | 0.0 ± 0.4 |
| CC/C(C)=C(\C)C(C)=O | 70.7 ± 0.4 | -0.2 ± 0.4 |
| CC.Cc1ccoc1C | 76.7 ± 2.0 | +5.9 ± 0.4 |
| CCC/C=C(/C)C(C)=O | 79.0 ± 0.4 | +0.2 ± 0.4 |